Calculated reactions, lowest barriers found (gas phase, electronic energies; reactants and products apart; closed-shell steps only; ±3 kJ/mol)

Reactions of COCC(C)C1CNNC1
  COC[C@H](C)[C@H]1[CH-]N[NH2+]C1   energy change +315 kJ/mol, barrier 327 kJ/mol  (hydrogen shift)
  C=O.CC(C)C1CNNC1   energy change +37 kJ/mol, barrier 373 kJ/mol  (loss of formaldehyde)
  C=NNCCC(C)COC   energy change +32 kJ/mol, barrier 465 kJ/mol


Reactions of C/C(N)=C(/C)S.Cl/C=C1/C[SiH2]1
  CC(=S)[C@](C)(N)[C@H](Cl)[C@@H]1C[SiH2]1   energy change -123 kJ/mol, barrier 54 kJ/mol  (addition)
  CC(=S)[C@](C)(N)[C@]1(CCl)C[SiH2]1   energy change -117 kJ/mol, barrier 84 kJ/mol  (addition)
  CC(=N)[C@](C)(S)[C@@H](Cl)[C@H]1C[SiH2]1   energy change -134 kJ/mol, barrier 114 kJ/mol  (addition)